Reactions found by calculation (gas phase, no zero-point energy; relative to separate molecules; machine-learned potential, ±0.8 kcal/mol)

CCC(O)[NH:3]S.OP1CO[CH2:1][O:2]1>>CCC(O)[N:3](S)[CH2:1]OCP(O)[OH:2]
broken C1–O2, N3–H4; formed C1–N3, O2–H4
activation energy 42.5 kcal/mol, ΔE = -8.7 kcal/mol

CCC(O)[NH:3]S.O[P:1]1OCO[CH2:2]1>>CCC(O)[N:3](S)[P:1](O)OCO[CH3:2]
broken P1–C2, N3–H4; formed P1–N3, C2–H4
activation energy 69.7 kcal/mol, ΔE = -15.9 kcal/mol